Calculated reactions, lowest barriers found (electronic energies, gas phase; products apart; from a machine-learned potential, ±1.8 kJ/mol)

reaction, reaction energy, barrier (kJ/mol)
C#CC(=N)C[SiH3] -> C=C1[SiH2]CC1=N | -74 | 215
C#CC(=N)C[SiH3] -> C#CC(=C)N[SiH3] | -41 | 217
C#CC(=N)C[SiH3] -> C#CC(=[NH2+])C[SiH2-] | 131 | 261
C#CC(=N)C[SiH3] -> C=C=C=N.C=[SiH2] | 225 | 278
C#CC(=N)C[SiH3] -> N=C1C/C1=C\[SiH3] | 75 | 304
C#CC(=N)C[SiH3] -> C#C/C(N)=C/[SiH3] | 2 | 353
C#CC(=N)C[SiH3] -> C#CC#N.C[SiH3] | 34 | 429